Calculated reactions, lowest barriers found (gas phase, electronic energies; relative to separate molecules; products apart, ions in contact; closed-shell steps only; machine-learned potential)

reaction, reaction energy, barrier (kcal/mol)
CO.N#CCCN=C=N>>COC(=N)CCN=C=N  -10.5 ± 0.6  51.5 ± 0.6
C#CC(C)(N)Br.C=C=C(N)CO>>C=C(C(=C)C(C)(N)Br)C(=N)CO  -57.6 ± 0.8  22.6 ± 0.9
C#CCN=C=N.P>>C=C(P)CN=C=N  -39.0 ± 0.5  48.8 ± 0.5
C#CCN=C=N.P>>C#CCN(P)C=N  -25.4 ± 0.5  55.7 ± 0.5
C=CO.CC(=O)OC1=CC(=O)NC1=O>>CC(=O)O[C@@H]1C(=O)NC(=O)[C@H]1CC=O  -35.0 ± 1.0  29.2 ± 1.0
C=CO.CC(=O)OC1=CC(=O)NC1=O>>CC(=O)OC1=CC(=O)N(CCO)C1=O  -20.1 ± 1.0  62.0 ± 1.0
NN.O=C1C=C(CCl)C(=O)N1>>NNC1(O)C=C(CCl)C(=O)N1  -5.5 ± 0.8  36.6 ± 0.8
NN.O=C1C=C(CCl)C(=O)N1>>NNC1(CCl)CC(=O)NC1=O  -24.6 ± 0.8  38.9 ± 0.8
NN.O=C1C=C(CCl)C(=O)N1>>NNC(=O)NC(=O)/C=C/CCl  -7.1 ± 0.8  59.1 ± 0.8
C=[N+](C)[O-].O=C1C=C(CF)C(=O)N1>>CN(O)COC1=NC(=O)C=C1CF  5.6 ± 0.9  7.6 ± 0.9
C=[N+](C)[O-].O=C1C=C(CF)C(=O)N1>>C=[N+](C)OC(=O)/C(=C\C(=N)[O-])CF  50.1 ± 0.9  50.4 ± 0.9
C=[N+](C)[O-].O=C1C=C(CF)C(=O)N1>>CN1CC(=O)NC(=O)/C=C(/CF)O1  -7.2 ± 0.9  64.6 ± 2.2
C=C(CO)C(C)(C)/C=C/C>>C=C1COC(CC)C1(C)C  -13.2 ± 0.4  57.6 ± 0.4
C=C(CO)C(C)(C)/C=C/C>>C=C1COC(C)CC1(C)C  -15.9 ± 0.5  63.9 ± 0.5
C=C(CO)C(C)(C)/C=C/C>>C#CC.CC(C)=C(C)CO  34.0 ± 0.4  70.5 ± 0.4
C=C(CO)C(C)(C)/C=C/C>>C=CC(C)(C)/C=C/C.C=O  19.5 ± 0.4  89.7 ± 0.4
C/C=N\OCOCC>>CC#[NH+].CCOC[O-]  41.1 ± 0.6  77.7 ± 0.6
C/C=N\OCOCC>>CCOCOC(C)=N  -39.1 ± 0.6  89.7 ± 0.6
C/C=N\OCOCC>>C=O.CCC(C)N=O  21.2 ± 0.6  91.5 ± 0.6
C#CC(N)Br.CC(=O)SN=O>>CC(=O)S/C=C(\N=O)C(N)Br  -43.6 ± 0.8  29.6 ± 0.8
C#CC(N)Br.CC(=O)SN=O>>C=C(O/C=C/C(N)Br)SN=O  -16.0 ± 0.8  41.5 ± 0.8
C#CC(N)Br.CC(=O)SN=O>>CC(=S)O/C(=C/N=O)C(N)Br  -27.1 ± 2.1  47.4 ± 0.8
N=C=NC[SiH3].[SiH4]>>[SiH3]C/N=C/N[SiH3]  -42.6 ± 0.4  32.7 ± 0.4
N=C=NC[SiH3].[SiH4]>>N=CN([SiH3])C[SiH3]  -39.9 ± 0.4  32.9 ± 0.4
N=C=NC[SiH3].[SiH4]>>N[C]N([SiH3])C[SiH3]  -13.3 ± 0.4  38.5 ± 0.4
N=C=NC[SiH3].[SiH4]>>[H][H].[SiH3]CN=C=N[SiH3]  -10.8 ± 0.4  46.8 ± 0.5
Cc1ccc(CC#[O+])cc1>>C[C+]1C=CC(C=C=O)C=C1  27.2 ± 0.4  45.7 ± 0.6
C[SiH2][C@@H]1C[C@@H](C)[C@@H]1C=O>>C[C@@H]1C[C@@H]2[C@H]1CO[Si@@H]2C  -37.1 ± 0.6  47.9 ± 0.6
C[SiH2][C@@H]1C[C@@H](C)[C@@H]1C=O>>C=CC.C[SiH2]/C=C\C=O  20.2 ± 0.6  59.0 ± 2.1
C[SiH2][C@@H]1C[C@@H](C)[C@@H]1C=O>>C[SiH2]/C=C/C(C)/C=C\O  3.7 ± 0.6  59.7 ± 2.1
C[SiH2][C@@H]1C[C@@H](C)[C@@H]1C=O>>CCCC(C=C=O)[SiH2]C  -1.1 ± 0.6  60.3 ± 2.1